Easiest reactions found, calculated (gas phase, electronic energies; reactants and products apart; closed-shell steps only)

reaction, barrier, reaction energy (kJ/mol)
C=C(F)CC(C)(C)CC>>C=C(C)CC.C=C(C)F  250 ± 3  89 ± 3
C=C(F)CC(C)(C)CC>>C=C=CC(C)(C)CC.F  309 ± 3  107 ± 3
C=C(F)CC(C)(C)CC>>CC[C@@]1(C)C[C@](C)(F)C1  422 ± 3  -3 ± 3
C=C(F)CC(C)(C)CC>>C=C(F)C=C(C)C.CC  451 ± 3  82 ± 3
C=C(C)C1(CC)CON1>>C=C(C)C(=N)CC.C=O  173 ± 9  -134 ± 3
C=C(C)C1(CC)CON1>>C=O.CCC1=C(C)CN1  248 ± 3  -51 ± 3
CS/C(C)=C/F.O=[S+]N(C#CCl)S[O-]>>CSC1(C)C(F)C(Cl)=C=[N+](S[O-])S1=O  112 ± 9  -107 ± 9
CS/C(C)=C/F.O=[S+]N(C#CCl)S[O-]>>C=C(SC)C(F)/C(=C/Cl)N(S[O-])[S+]=O  157 ± 9  -221 ± 9
C=C(C)C(C)=C=C=C=O>>CC1=C(C)CC(=O)C#C1  152 ± 2  36 ± 2
C=C(C)C(C)=C=C=C=O>>CC1=C(C)C2=C(C1)C2=O  217 ± 2  25 ± 2
C=C(C)C(C)=C=C=C=O>>CC(C)=C1CC1=C=C=O  288 ± 2  90 ± 2
C=C(C)C(C)=C=C=C=O>>C=C(C)C(=C)C1=CC1=O  294 ± 2  18 ± 2
C=C/C=N/N=C(/Br)C1C=NC1>>C=C/C=N/N=C(Br)\C=C\N=C  121 ± 3  -39 ± 3
C=C/C=N/N=C(/Br)C1C=NC1>>C=C/C=N/N=C(Br)\C=C/N=C  158 ± 3  -16 ± 3
C=C/C=N/N=C(/Br)C1C=NC1>>C=CC1/C=N\C/C=C(Br)\N=N/1  267 ± 3  8 ± 3
CCO[BH-](C=O)[NH+]1C(C)[Si]1(C)Cl>>CCOB(C=O)N[C@H](C)[Si@@H](C)Cl  59 ± 4  -141 ± 4
CC(OS(C)(=O)=O)c1ccc(F)cc1>>C/C=C1\C=CC(F)=CC1OS(C)(=O)=O  164 ± 4  123 ± 4
CC(OS(C)(=O)=O)c1ccc(F)cc1>>C=S(=O)(O)OC(C)c1ccc(F)cc1  286 ± 4  202 ± 4
C=CC[SiH3].C=N/C=C1\CO1>>[SiH3]/C=C/CCN/C=C1\CO1  124 ± 3  -77 ± 3
C=CC[SiH3].C=N/C=C1\CO1>>C=CC[SiH2]C1(/C=N/C)CO1  186 ± 3  -172 ± 3
C=CC[SiH3].C=N/C=C1\CO1>>C=CC[SiH2]C/N=C/C1CO1  205 ± 3  -171 ± 3
C=C([SiH3])O/C(=C/N)OC>>C=C([SiH3])OC(=O)C(C)N  166 ± 9  -158 ± 3
C[C@H]1O[C@H]1OP.O=NC(=O)CO>>C[C@H]1O[C@H]1OP[OH+]/N=C(/[O-])CO  110 ± 9  -67 ± 9
CCC/C(C)=N/CBr>>Br.C=NC(=C)CCC  161 ± 2  94 ± 3
CCC/C(C)=N/CBr>>CC/C=C(/C)NCBr  288 ± 3  -3 ± 2
CCC/C(C)=N/CBr>>CC1(NCBr)CCC1  391 ± 2  22 ± 2
C=C1OCC([O-])=C=[S+]1>>C=C1OCC(=C=O)S1  62 ± 2  -165 ± 2
C=C1OCC([O-])=C=[S+]1>>O=C1CO[C@]23C[C@]12S3  128 ± 9  -44 ± 2
C=C1OCC([O-])=C=[S+]1>>C=C([O-])C#[S+].C=C=O  158 ± 3  63 ± 2
C=C1OCC([O-])=C=[S+]1>>C=C1[C]SC(=O)CO1  196 ± 2  -30 ± 2